Calculated reaction path (gas phase, electronic energies; machine-learned potential, ±0.5 kcal/mol)

NC/C(F)=C\Cl → Cl/C=C1\CN1.F (loss of hydrogen fluoride)

Reactant (Å):
N -0.657 -0.401 -1.486
C -0.714 0.282 -0.194
C 0.661 0.625 0.257
F 1.252 1.587 -0.471
C 1.365 0.107 1.259
Cl 0.752 -1.142 2.272
H -0.275 -1.330 -1.368
H -1.588 -0.507 -1.862
H -1.204 -0.285 0.600
H -1.260 1.217 -0.329
H 2.363 0.442 1.487

Transition state (Å), 68.8 kcal/mol above it:
N -0.195 -0.164 -1.115
C -1.093 0.046 0.080
C 0.326 0.308 0.211
F 0.351 1.926 -0.383
C 1.312 -0.266 0.924
Cl 1.117 -0.351 2.651
H 0.014 -1.111 -1.387
H -0.205 0.571 -1.810
H -1.491 -0.875 0.478
H -1.762 0.881 -0.049
H 2.321 -0.369 0.562

Product (Å), at 21.1 kcal/mol:
N -0.131 -0.162 -0.882
C -1.107 -0.161 0.271
C 0.318 -0.224 0.456
F -0.104 2.150 -2.188
C 1.421 -0.303 1.169
Cl 1.373 -0.299 2.891
H -0.095 -1.060 -1.350
H -0.072 1.309 -1.760
H -1.684 -1.061 0.432
H -1.628 0.776 0.392
H 2.404 -0.369 0.733

Changing bonds at start, saddle and product (Å; atoms numbered as listed): N1–H8 1.01, 1.01, 1.71; C3–F4 1.34, 1.72, 3.58; N1–C3 2.41, 1.50, 1.41; F4–H8 3.79, 2.04, 0.94


C[C@H]1C=C(F)[Si@@H]1C → C/C=C/C(F)=[SiH]/C (ring opening)

Reactant (Å):
C -1.166 1.742 0.617
C 0.023 0.799 0.480
C 0.172 -0.205 1.620
C 0.108 -1.412 1.040
F 0.202 -2.598 1.655
Si -0.109 -0.711 -0.668
C 1.222 -1.012 -1.930
H -1.075 2.361 1.511
H -2.101 1.185 0.692
H -1.242 2.407 -0.243
H 0.943 1.371 0.335
H 0.289 0.037 2.671
H -1.441 -0.914 -1.278
H 2.208 -0.842 -1.499
H 1.183 -2.037 -2.299
H 1.099 -0.347 -2.784

Transition state (Å), 38.0 kcal/mol above it:
C -1.224 2.144 1.104
C -0.155 1.120 0.879
C -0.139 -0.119 1.513
C 0.477 -1.147 0.801
F 1.041 -2.207 1.420
Si 0.269 -0.773 -0.924
C 1.256 -1.631 -2.254
H -0.915 2.869 1.861
H -2.158 1.688 1.428
H -1.422 2.704 0.192
H 0.756 1.452 0.403
H -0.709 -0.305 2.419
H -1.122 -0.532 -1.327
H 2.315 -1.661 -2.004
H 0.905 -2.657 -2.382
H 1.140 -1.118 -3.208

Product (Å), at 26.9 kcal/mol:
C -1.395 2.274 1.715
C -0.522 1.370 0.908
C -0.287 0.083 1.206
C 0.456 -0.831 0.361
F 1.204 -1.732 1.074
Si 0.397 -0.965 -1.366
C 1.474 -2.145 -2.309
H -0.856 3.174 2.012
H -1.756 1.774 2.612
H -2.260 2.597 1.135
H -0.059 1.787 0.019
H -0.685 -0.339 2.124
H -0.488 -0.048 -2.090
H 2.040 -2.745 -1.598
H 0.876 -2.812 -2.927
H 2.175 -1.617 -2.954

Bond lengths, start to saddle to product (Å; atoms in order): C2–Si6 1.90, 2.65, 3.39